Calculated relative energies of isomers, kJ/mol (gas phase, electronic energies; best shapes found)

N#CC=C1CC1  0
N=C=C=C1CC1  162 ± 2
N=C=CC1=CC1  163 ± 2

C[C@@H]1C[C@H](C)[C@H](S)C1  0
CCC(=S)CC(C)C  37 ± 2
CC(C)C[C@H]1S[C@H]1C  42 ± 2
C/C=C(/S)CC(C)C  53 ± 2

CC(C)(N)CC#N  0
CC(C)=CC(=N)N  31 ± 2
CC(C)(N)C=C=N  118 ± 2
CC(C)([NH3+])C#C[NH-]  332 ± 2

CSC(=N)N(C)CN  0
C/N=C(/NCN)SC  4 ± 2
CN/C(=N\CN)SC  19 ± 2

C[C@H]1O[C@]1(C#N)SF  0
N=C([C]SF)CC=O  30 ± 2
N=C1C=CC1(O)SF  31 ± 2
C=COC(=C=N)SF  91 ± 2
N=C1C[C@H]2O[C@@]12SF  97 ± 2

CB(C=C=O)CC(=O)Cl  0
CB1O[C@]2(Cl)C[C@H]1C2=O  17 ± 3
C[B-]12CC3(Cl)C(=O)C1[O+]23  189 ± 3

CC1=NC=C/C1=C\O  0
C=C1N=CCC1C=O  14 ± 2
C=C1N=CC/C1=C\O  37 ± 2
OC1CC2=C1CC=N2  153 ± 2

CC1C/C(=C(/F)Br)CCS1  0
F/C(Br)=C1/CCCSCC1  18 ± 3
C/C=C/C(CCS)=C(/F)Br  76 ± 3
C=C/C(CC(C)S)=C(\F)Br  79 ± 3
C=CSCCC(=C)C(F)Br  93 ± 3

C=C(Cl)C(=O)C=C=CNC=O  0
C=C(Cl)C(=O)C1=C=CNCO1  162 ± 3
C=C(Cl)C(=O)C#CC1NCO1  174 ± 3
C/C(Cl)=C(/[O-])C#CC1=[NH+]CO1  287 ± 9

CC1(C#N)CCCC1  0
CC1(C)C=CCC1=N  60 ± 2
C=CCC(C)(C)C#N  65 ± 2
C/C=C\C(C)(C)C#N  72 ± 2
CC(C)(C#N)C1CC1  88 ± 2
C=CCN=C=C(C)C  204 ± 2
C=C1CC(C)(C)[C]N1  209 ± 2